Isomers, calculated energies in kJ/mol (gas phase, no zero-point energy; best shapes found; machine-learned potential)

| isomer | energy |
|---|---|
| C=C=C(OC)C(=S)CC | 0 |
| C#C/C(OC)=C(/S)CC | 9 ± 3 |
| C=C=C(OC)/C(S)=C/C | 12 ± 3 |
| C#C/C(OC)=C(\S)CC | 15 ± 3 |
| C=C/C([O+]=C)=C(\[S-])CC | 82 ± 9 |

| isomer | energy |
|---|---|
| CNC1=CN=NC1 | 0 |
| CN=C1CN=NC1 | 19 ± 2 |
| C/N=C1\[CH-][NH+]=NC1 | 67 ± 2 |
| CN1[C@@H]2CN=N[C@@H]21 | 88 ± 2 |

| isomer | energy |
|---|---|
| C[C@H](O)[Si@]1(Cl)C=COC1 | 0 |
| C=C[Si@@]1(Cl)COC[C@H]1O | 49 ± 3 |
| C=COC[Si@@]1(Cl)O[C@H]1C | 63 ± 3 |
| C=CO[C@@H](C)[Si@@]1(Cl)CO1 | 78 ± 3 |
| C[C@@H]1O[C@@H]2COC[Si@]12Cl | 97 ± 3 |
| C[C@@H](Cl)[Si@]12COC[C@H]1O2 | 178 ± 3 |

| isomer | energy |
|---|---|
| N=C(Br)NNC(=O)F | 0 |
| FC1NNC(Br)=NO1 | 209 ± 2 |
| O/N=C(/Br)N/N=C\F | 259 ± 2 |
| O/N=C(/Br)N/N=C/F | 276 ± 2 |
| O/N=C(Br)\N=[NH+]\[CH-]F | 335 ± 2 |

| isomer | energy |
|---|---|
| C=NCC(P)(C=O)CC | 0 |
| C=NCC(=P)C(O)CC | 24 ± 3 |
| C=NC[C@@]1(P)[C@H](C)[C@@H]1O | 70 ± 3 |

| isomer | energy |
|---|---|
| CC#CC(C)SC(C)=O | 0 |
| CC=C=C(C)SC(C)=O | 3 ± 3 |
| CC#CC(C)OC(C)=S | 50 ± 3 |
| C=C(S)OC(C)C#CC | 123 ± 3 |